Computed reactions, easiest found (electronic energies, gas phase; products apart; from a machine-learned potential, ±3 kJ/mol)

{"reactant": "COCC1(F)N=CNO1", "reactions_kj_mol": [{"product": "COC/C(F)=N\\C=[NH+]/[O-]", "barrier": 121, "reaction_energy": 76, "type": "ring opening"}, {"product": "COCc1ncno1.F", "barrier": 184, "reaction_energy": -47, "type": "loss of hydrogen fluoride"}, {"product": "CO/C=C1/N=CNO1.F", "barrier": 217, "reaction_energy": 87, "type": "loss of hydrogen fluoride"}, {"product": "COCC1(F)N=C[N-][OH+]1", "barrier": 226, "reaction_energy": 137, "type": "[1,2] hydrogen shift"}]}